Computed reactions and barriers (gas phase, electronic energies; products apart; ±0.6 kcal/mol)

C[N:1]1C=C(Br)[S:2][CH2:3][O:4]1 → C/[N:1]=C/C(Br)=[S:2].[CH2:3]=[O:4] (retro-[4+2] cycloaddition): broken N1–O4, S2–C3; barrier 12.9 kcal/mol; ΔE -10.4 kcal/mol